Computed reactions, easiest found (electronic energies, gas phase; products apart)

**C/C=C(\NC)C1CN1**
- C=[NH+][CH-]/C(=C/C)NC: Ea = 40.1 ± 0.6 kcal/mol; reaction energy 14.7 ± 0.6 kcal/mol
- CC/C(=C\C=N)NC: Ea = 58.8 ± 2.1 kcal/mol; reaction energy -22.5 ± 0.6 kcal/mol
- CC/C(=N/C)C1CN1: Ea = 66.0 ± 0.6 kcal/mol; reaction energy -2.6 ± 0.6 kcal/mol
- C=NC/C(=C/C)NC: Ea = 68.3 ± 0.6 kcal/mol; reaction energy -6.9 ± 0.6 kcal/mol
- C=C/C(=C/CN)NC: Ea = 75.6 ± 0.6 kcal/mol; reaction energy -10.7 ± 0.6 kcal/mol
- CC=C=NC.[CH-]1C[NH2+]1: Ea = 77.6 ± 0.6 kcal/mol; reaction energy 83.7 ± 0.6 kcal/mol
- C/C=C\NC.C1=NC1: Ea = 104.4 ± 0.7 kcal/mol; reaction energy 35.0 ± 0.6 kcal/mol
**CP(C)CC(=O)CO**
- C=C(O)CO.C=PC: Ea = 52.5 ± 0.6 kcal/mol; reaction energy 43.8 ± 0.6 kcal/mol
- CP(C)CC1(O)CO1: Ea = 54.3 ± 0.6 kcal/mol; reaction energy 20.4 ± 0.6 kcal/mol
- CP(C)/C=C(\O)CO: Ea = 69.5 ± 0.6 kcal/mol; reaction energy 9.3 ± 0.6 kcal/mol
- CP(C)C/C(O)=C\O: Ea = 70.4 ± 0.6 kcal/mol; reaction energy 14.1 ± 0.6 kcal/mol
- C=O.CP(C)C.[C-]#[O+]: Ea = 77.2 ± 0.6 kcal/mol; reaction energy 26.6 ± 0.6 kcal/mol
- C.CP1CC(=O)CO1: Ea = 79.5 ± 0.6 kcal/mol; reaction energy -1.7 ± 0.6 kcal/mol
- C=PC.CC(=O)CO: Ea = 91.9 ± 0.6 kcal/mol; reaction energy 30.7 ± 0.6 kcal/mol
- C=O.CP(C)CC=O: Ea = 107.5 ± 0.6 kcal/mol; reaction energy 27.0 ± 0.6 kcal/mol
**CCC1(C(O)=S)CC1**
- CCC1(C(=O)S)CC1: Ea = 27.9 ± 0.6 kcal/mol; reaction energy -1.9 ± 0.6 kcal/mol
- CCC1(CC)SC1=O: Ea = 52.2 ± 0.6 kcal/mol; reaction energy -1.8 ± 0.6 kcal/mol
- C/C=C(/CC)C(O)=S: Ea = 66.7 ± 2.1 kcal/mol; reaction energy -4.5 ± 0.6 kcal/mol
- C=C.OC(S)=C1CC1: Ea = 72.2 ± 0.6 kcal/mol; reaction energy 56.9 ± 0.6 kcal/mol
**C[C@H](N)[C@@]1(C)CCN[SiH2]O1**
- C[C@@H]1N[Si@@H]2NCC[C@@]1(C)O2.[H][H]: Ea = 46.0 ± 0.7 kcal/mol; reaction energy 0.8 ± 0.7 kcal/mol
- C=C[C@@](C)(O[SiH2]N)[C@H](C)N: Ea = 72.7 ± 0.7 kcal/mol; reaction energy 7.8 ± 0.7 kcal/mol
- CC1CCN[SiH2]O1.CC=N: Ea = 102.1 ± 0.7 kcal/mol; reaction energy 20.5 ± 0.7 kcal/mol
- C=N[SiH2]OC(C)(C)C(C)N: Ea = 107.5 ± 0.7 kcal/mol; reaction energy 18.7 ± 0.7 kcal/mol
**CC(=O)C(O)CC#N**
- C[C@]1(O)O[C@H]1CC#N: Ea = 51.2 ± 0.6 kcal/mol; reaction energy 19.2 ± 0.6 kcal/mol
- C=C=N.CC(=O)C=O: Ea = 52.6 ± 0.6 kcal/mol; reaction energy 45.6 ± 0.6 kcal/mol
- CC(=O)/C=C/C#N.O: Ea = 61.9 ± 0.6 kcal/mol; reaction energy 14.4 ± 0.6 kcal/mol
- C[C@]1(O)[C@@H](C#N)[C@H]1O: Ea = 68.0 ± 0.6 kcal/mol; reaction energy 23.0 ± 0.6 kcal/mol
- C=C(O)C(O)CC#N: Ea = 71.8 ± 0.6 kcal/mol; reaction energy 12.2 ± 0.6 kcal/mol
- C.N#CCC=O.[C-]#[O+]: Ea = 75.1 ± 0.6 kcal/mol; reaction energy 21.6 ± 0.6 kcal/mol
- C=C1OC(=N)CC1O: Ea = 79.6 ± 0.6 kcal/mol; reaction energy 11.5 ± 0.6 kcal/mol
- CC(=O)C1CC(=N)O1: Ea = 84.3 ± 0.6 kcal/mol; reaction energy 16.1 ± 0.6 kcal/mol
**CC(=O)C(O)N(C)C**
- CC(=O)C=O.CNC: Ea = 39.8 ± 0.6 kcal/mol; reaction energy 21.6 ± 0.6 kcal/mol
- C/C(O)=C\O.C=NC: Ea = 61.9 ± 0.6 kcal/mol; reaction energy 35.6 ± 0.6 kcal/mol
- C.CN(C)C=O.[C-]#[O+]: Ea = 72.0 ± 0.6 kcal/mol; reaction energy 2.3 ± 0.6 kcal/mol
- CN(C)C(O)CC=O: Ea = 83.0 ± 0.6 kcal/mol; reaction energy 8.7 ± 0.6 kcal/mol